Calculated reaction energies (gas phase, electronic energies; products apart; machine-learned potential, ±3 kJ/mol)

reactant: CC(C)(N)OCOC=S
product: CC1(C)[NH2+]C([S-])OCO1
reaction energy: 60 kJ/mol

reactant: CC(C)(N)OCOC=S
product: CC(C)=N.OCOC=S
reaction energy: 38 kJ/mol

reactant: CC(C)(N)OCOC=S
product: C=O.CC(C)(N)OC=S
reaction energy: 48 kJ/mol

reactant: C/N=C(\C)C1=C(C)C1
product: C=C1C/C1=C(\C)NC
reaction energy: -4 kJ/mol

reactant: C/N=C(\C)C1=C(C)C1
product: CN/C(C)=C1C=C\1C
reaction energy: 57 kJ/mol

reactant: C/N=C(\C)C1=C(C)C1
product: C=C=C(C)/C(C)=N/C
reaction energy: -78 kJ/mol